Calculated start, saddle point and product (gas phase, no zero-point energy; from a machine-learned potential, ±0.6 kcal/mol)

CC(Br)C1(C=O)CCC1 → C[C@@H]1CCC[C@]1(Br)C=O

Reactant (Å):
C 1.57 -1.37 1.21
C 1.40 -0.19 0.28
Br 2.67 -0.33 -1.21
C -0.02 -0.03 -0.25
C -0.49 -1.25 -1.00
O -1.56 -1.79 -0.80
C -0.31 1.24 -1.10
C -1.61 1.43 -0.29
C -1.06 0.47 0.78
H 1.37 -2.31 0.69
H 2.58 -1.41 1.61
H 0.86 -1.28 2.04
H 1.69 0.73 0.77
H 0.19 -1.61 -1.78
H -0.39 1.10 -2.18
H 0.43 2.01 -0.90
H -2.47 1.00 -0.80
H -1.84 2.44 0.02
H -0.58 1.00 1.60
H -1.74 -0.29 1.17

Transition state (Å), 52.3 kcal/mol above it:
C 1.22 -1.13 1.57
C 0.84 -0.02 0.67
Br 2.81 -0.36 -1.42
C 0.15 -0.13 -0.52
C -0.13 -1.47 -1.16
O -0.68 -2.37 -0.59
C -0.22 1.13 -1.27
C -1.34 1.52 -0.29
C -1.15 0.34 0.67
H 0.73 -2.06 1.30
H 2.30 -1.25 1.46
H 1.00 -0.88 2.61
H 1.19 0.98 0.92
H 0.20 -1.52 -2.21
H -0.55 0.92 -2.29
H 0.63 1.82 -1.32
H -2.33 1.51 -0.74
H -1.19 2.48 0.19
H -0.97 0.57 1.72
H -1.80 -0.52 0.58

Product (Å), at -17.4 kcal/mol:
C 0.98 -1.26 1.54
C 0.58 -0.02 0.75
Br 2.50 -0.21 -1.42
C 0.66 -0.12 -0.77
C -0.04 -1.30 -1.41
O -0.82 -2.02 -0.84
C -0.04 1.16 -1.23
C -1.26 1.24 -0.30
C -0.85 0.47 0.98
H 0.31 -2.09 1.33
H 2.00 -1.56 1.30
H 0.95 -1.04 2.61
H 1.27 0.79 1.01
H 0.18 -1.42 -2.49
H -0.30 1.15 -2.29
H 0.64 2.00 -1.07
H -2.12 0.77 -0.76
H -1.52 2.28 -0.09
H -0.91 1.09 1.88
H -1.51 -0.39 1.13

Bond lengths, start to saddle to product (Å; atoms in order): C2–Br3 1.97, 2.89, 2.90; C4–C9 1.55, 1.83, 2.39; C2–C9 2.59, 2.02, 1.54; Br3–C4 2.87, 2.81, 1.95


N/C(F)=C(O)/C=C\P → NC(F)/C(O)=C\C=P ([1,5] hydrogen shift)

Reactant (Å):
N 1.93 1.09 -1.07
C 0.88 0.70 -0.24
F 1.13 0.62 1.09
C -0.35 0.46 -0.72
O -0.61 0.63 -2.05
C -1.54 0.13 0.07
C -1.66 -0.83 1.00
P -0.51 -2.16 1.45
H 2.68 0.41 -1.09
H 2.32 1.98 -0.80
H 0.22 0.93 -2.44
H -2.41 0.73 -0.18
H -2.63 -0.90 1.49
H 0.51 -1.85 0.53
H 0.13 -1.51 2.53

Transition state (Å), 27.3 kcal/mol above it:
N 1.90 0.50 -0.98
C 0.82 0.33 -0.08
F 1.14 0.79 1.18
C -0.47 0.67 -0.55
O -0.59 1.12 -1.82
C -1.64 0.23 0.08
C -1.68 -0.87 0.91
P -0.31 -1.83 1.52
H 2.36 -0.37 -1.19
H 2.58 1.15 -0.62
H 0.31 1.28 -2.14
H -2.57 0.59 -0.35
H -2.66 -1.32 1.03
H 0.56 -1.04 0.33
H 0.33 -0.84 2.29

Product (Å), at -4.4 kcal/mol:
N 1.82 0.51 -1.21
C 0.96 0.09 -0.16
F 1.43 0.59 1.06
C -0.44 0.60 -0.39
O -0.54 1.70 -1.17
C -1.57 0.01 0.05
C -1.72 -1.16 0.87
P -0.84 -1.83 2.15
H 2.62 -0.11 -1.30
H 2.18 1.44 -1.02
H 0.20 1.67 -1.79
H -2.49 0.45 -0.33
H -2.61 -1.74 0.64
H 0.95 -0.99 -0.08
H 0.14 -0.81 2.28

Bond lengths, start to saddle to product (Å; atoms in order): P8–H14 1.41, 1.68, 2.98; C2–H14 2.69, 1.45, 1.09


OCC/C=C\[CH+][SiH3] → [OH+]=CC/C=C\C[SiH3] ([1,5] hydrogen shift)

Reactant (Å):
C 0.83 -0.54 0.67
C -0.38 -1.31 0.61
C -1.43 -1.27 -0.32
C -1.48 -0.46 -1.43
Si -0.32 0.86 -2.15
H 1.65 -1.16 1.05
H 1.12 -0.07 -0.26
H -0.54 -1.99 1.45
H -2.26 -1.94 -0.13
H -2.39 -0.61 -2.02
H 0.94 0.18 -2.50
H -0.10 1.86 -1.09
H -1.01 1.42 -3.32
C 0.66 0.59 1.78
O 1.90 1.18 2.01
H -0.10 1.30 1.45
H 0.34 0.12 2.71
H 2.03 1.92 1.42

Transition state (Å), 9.0 kcal/mol above it:
C 1.04 -0.67 0.66
C 0.02 -1.68 0.34
C -1.15 -1.29 -0.26
C -1.32 0.04 -0.70
Si -0.23 0.99 -1.96
H 1.81 -1.07 1.32
H 1.51 -0.24 -0.22
H 0.07 -2.66 0.80
H -2.02 -1.93 -0.19
H -2.33 0.43 -0.61
H 0.86 0.11 -2.38
H 0.26 2.21 -1.29
H -1.17 1.29 -3.05
C 0.27 0.46 1.41
O 1.01 1.47 1.93
H -0.48 0.81 0.59
H -0.38 0.07 2.20
H 1.70 1.75 1.32

Product (Å), at -20.9 kcal/mol:
C 1.30 -0.67 1.03
C 0.04 -1.33 0.47
C -0.91 -0.67 -0.22
C -0.90 0.73 -0.67
Si -0.40 0.80 -2.52
H 2.08 -1.40 1.23
H 1.67 0.17 0.44
H -0.08 -2.38 0.71
H -1.74 -1.27 -0.57
H -1.89 1.17 -0.59
H 1.01 0.37 -2.59
H -0.55 2.20 -2.96
H -1.28 -0.11 -3.25
C 0.55 -0.29 2.21
O 0.10 0.88 2.49
H -0.19 1.37 -0.13
H 0.26 -1.04 2.94
H 0.42 1.56 1.87

Bond lengths, start to saddle to product (Å; atoms in order): C14–H16 1.09, 1.17, 2.97; C4–H16 3.66, 1.72, 1.09